Calculated barriers (gas phase, electronic energies; closed-shell steps only)

Reactant: CCSP(O)CC
Product: CCP=O.CCS
Barrier: 44.9 ± 0.5 kcal/mol

Reactant: CCSP(O)CC
Product: C/C=P/SCC.O
Barrier: 67.0 ± 0.5 kcal/mol

Reactant: CCSP(O)CC
Product: CC.CCSP=O
Barrier: 71.6 ± 0.5 kcal/mol

Reactant: C[C@H]1C[C@H](Br)CC1=O
Product: Br.CC1CC=CC1=O
Barrier: 50.8 ± 0.6 kcal/mol

Reactant: C[C@H]1C[C@H](Br)CC1=O
Product: Br.CC1C=CCC1=O
Barrier: 55.9 ± 0.6 kcal/mol

Reactant: C[C@H]1C[C@H](Br)CC1=O
Product: C[C@H]1C[C@H](Br)C=C1O
Barrier: 74.9 ± 0.6 kcal/mol

Reactant: C[C@H]1C[C@H](Br)CC1=O
Product: CC1=C(O)CC(Br)C1
Barrier: 78.0 ± 0.6 kcal/mol

Reactant: C[C@H]1C[C@H](Br)CC1=O
Product: CCCC(Br)C=C=O
Barrier: 84.5 ± 0.6 kcal/mol

Reactant: C[C@H]1C[C@H](Br)CC1=O
Product: CC(=C=O)CC(C)Br
Barrier: 84.7 ± 0.6 kcal/mol

Reactant: C[C@H]1C[C@H](Br)CC1=O
Product: C=C(O)C(C)/C=C/Br
Barrier: 93.3 ± 2.1 kcal/mol

Reactant: C[C@H]1C[C@H](Br)CC1=O
Product: C=C(Br)C/C(O)=C/C
Barrier: 93.5 ± 2.1 kcal/mol

Reactant: COC(C)(O)C(=O)CSC
Product: CO.CSCC(=O)C(C)=O
Barrier: 46.3 ± 0.7 kcal/mol

Reactant: COC(C)(O)C(=O)CSC
Product: C=C(O)C(C)(O)OC.C=S
Barrier: 53.4 ± 0.7 kcal/mol

Reactant: COC(C)(O)C(=O)CSC
Product: CO[C@]1(C)O[C@]1(O)CSC
Barrier: 58.8 ± 0.7 kcal/mol

Reactant: COC(C)(O)C(=O)CSC
Product: C=O.CSC/C(O)=C(/C)O
Barrier: 60.2 ± 0.7 kcal/mol

Reactant: COC(C)(O)C(=O)CSC
Product: COC(C)=O.CSCC=O
Barrier: 78.7 ± 0.7 kcal/mol

Reactant: COC(C)(O)C(=O)CSC
Product: C.COC(=O)C(=O)CSC
Barrier: 86.9 ± 0.7 kcal/mol

Reactant: C=C1OC1C(N)=O
Product: NC(=O)C1CC1=O
Barrier: 31.2 ± 2.1 kcal/mol

Reactant: C=C1OC1C(N)=O
Product: C=C1OC1C(=N)O
Barrier: 48.6 ± 0.5 kcal/mol

Reactant: C=C1OC1C(N)=O
Product: C=C(C=O)C(N)=O
Barrier: 57.8 ± 0.7 kcal/mol

Reactant: C=C1OC1C(N)=O
Product: C#CC(O)C(N)=O
Barrier: 71.7 ± 0.5 kcal/mol

Reactant: C#C[C@@H]1C[C@H](CC)C1
Product: C#CC=C.C=CCC
Barrier: 70.4 ± 2.0 kcal/mol

Reactant: COC1=C(C)CSN1
Product: COC(=N)C1(C)CS1
Barrier: 42.0 ± 2.1 kcal/mol

Reactant: COC1=C(C)CSN1
Product: COC1=C(C)C[SH]=N1
Barrier: 62.9 ± 0.6 kcal/mol

Reactant: COC1=C(C)CSN1
Product: C[OH+]C1=C(C)CS[N-]1
Barrier: 70.5 ± 0.6 kcal/mol

Reactant: CCCO[C@H]1CCN[C@H](O)C1
Product: CCCOC(CC=O)CCN
Barrier: 43.4 ± 0.8 kcal/mol

Reactant: CCCO[C@H]1CCN[C@H](O)C1
Product: CCCOC1CC=NCC1.O
Barrier: 51.1 ± 0.8 kcal/mol

Reactant: CCCO[C@H]1CCN[C@H](O)C1
Product: CCCOC(C)CCNC=O
Barrier: 82.1 ± 0.8 kcal/mol

Reactant: CCCO[C@H]1CCN[C@H](O)C1
Product: C=N[C@H](O)C[C@H](C)OCCC
Barrier: 108.5 ± 2.1 kcal/mol

Reactant: CC/C=C/C(C)CP
Product: C/C=C/CCC.C=P
Barrier: 45.9 ± 0.6 kcal/mol

Reactant: CC/C=C/C(C)CP
Product: C=C(C)/C=C/CC.P
Barrier: 71.9 ± 0.6 kcal/mol

Reactant: CC/C=C/C(C)CP
Product: CC[C@H]1C[C@H](C)CP1
Barrier: 82.0 ± 0.6 kcal/mol